Computed reactions, easiest found (gas phase, electronic energies; reactants and products apart; closed-shell steps only; from a machine-learned potential)

From CCC(O)(Cl)/C=N/O
1. CCC(=O)/C=N/O.Cl; Ea = 31.1 ± 0.6 kcal/mol; ΔE 7.5 ± 0.6 kcal/mol
2. CC/C(O)=C/N=O.Cl; Ea = 37.2 ± 0.6 kcal/mol; ΔE 23.2 ± 0.6 kcal/mol
3. C/C=C(O)/C=N/O.Cl; Ea = 41.9 ± 0.6 kcal/mol; ΔE 12.3 ± 0.6 kcal/mol
4. CCC(O)(Cl)C#N.O; Ea = 65.6 ± 0.6 kcal/mol; ΔE -24.2 ± 0.6 kcal/mol


From C#C[C@]1(CC)[C@@H]2COC[C@H]1N2
1. C=C=C(CC)C1COC=CN1; Ea = 48.3 ± 0.8 kcal/mol; ΔE -12.4 ± 0.8 kcal/mol
2. C#C[C@@]1(CC)C=N[C@H]1COC; Ea = 109.1 ± 0.8 kcal/mol; ΔE 13.6 ± 0.8 kcal/mol


From C=C=C(N)C(N)(NN)N(C)C
1. C=C/C(N)=C(\N)N(C)C.N=N; Ea = 46.0 ± 0.8 kcal/mol; ΔE 6.3 ± 0.8 kcal/mol
2. CC#CN.CN(C)C(=N)NN; Ea = 56.9 ± 0.8 kcal/mol; ΔE 9.4 ± 0.8 kcal/mol
3. C=C=C(N)/C(=N\N)N(C)C.N; Ea = 58.1 ± 0.8 kcal/mol; ΔE 4.3 ± 0.8 kcal/mol
4. C=C=C(N)/C(=N/N)N(C)C.N; Ea = 63.1 ± 0.8 kcal/mol; ΔE 3.7 ± 0.8 kcal/mol


From COC(=O)C(C)(O)C(C)=O
1. CO[C@@]1(O)O[C@]1(C)C(C)=O; Ea = 51.5 ± 0.4 kcal/mol; ΔE 29.6 ± 0.4 kcal/mol
2. COC(=O)[C@@]1(C)O[C@@]1(C)O; Ea = 53.5 ± 0.4 kcal/mol; ΔE 14.7 ± 0.4 kcal/mol
3. CC(=O)C(C)=O.CO.[C-]#[O+]; Ea = 57.5 ± 0.4 kcal/mol; ΔE 30.9 ± 0.4 kcal/mol
4. C=C1O[C@@](O)(OC)[C@@]1(C)O; Ea = 60.2 ± 0.4 kcal/mol; ΔE 34.0 ± 0.4 kcal/mol
5. C=C(C(C)=O)C(=O)OC.O; Ea = 73.4 ± 0.4 kcal/mol; ΔE 15.6 ± 0.4 kcal/mol
6. CC=O.COC(=O)C(C)=O; Ea = 100.3 ± 0.4 kcal/mol; ΔE 21.6 ± 0.4 kcal/mol


From C=N/C(=C/O)C1=NN1
1. C=N/C(=C/[O-])C1=N[NH2+]1; Ea = 18.6 ± 0.6 kcal/mol; ΔE 7.0 ± 0.6 kcal/mol
2. C=NC(C=O)=C1NN1; Ea = 20.8 ± 0.6 kcal/mol; ΔE -2.2 ± 0.6 kcal/mol
3. C=N/C(=C/O)N=C=N; Ea = 33.8 ± 2.1 kcal/mol; ΔE -46.2 ± 0.6 kcal/mol


From C/C=C(\O)CF.ClCS[SiH2]Cl
1. C=C(O)C(C)SCCl.F[SiH2]Cl; Ea = 33.0 ± 0.9 kcal/mol; ΔE -31.2 ± 0.8 kcal/mol
2. C/C=C(/CF)O[SiH](Cl)SCCl.[H][H]; Ea = 37.9 ± 0.8 kcal/mol; ΔE -19.1 ± 0.8 kcal/mol
3. C[C@@H]([C@H](O)CF)[Si@H](Cl)SCCl; Ea = 40.1 ± 0.8 kcal/mol; ΔE -28.7 ± 0.8 kcal/mol
4. C[C@@H](Cl)[C@@](O)(CF)[SiH2]SCCl; Ea = 54.5 ± 0.8 kcal/mol; ΔE 14.3 ± 0.8 kcal/mol